Calculated start, saddle point and product (gas phase, no zero-point energy; from a machine-learned potential, ±0.8 kcal/mol)

C=C/C(NO)=C(/S)CCCO → C=CC(=N)C(=S)CCCO.O (loss of water)

Start (Å)
C 2.451 1.432 -0.910
C 1.515 1.115 -0.005
C 1.239 -0.244 0.448
N 2.176 -1.270 0.110
O 1.954 -1.650 -1.274
C 0.136 -0.597 1.150
S -0.164 -2.243 1.682
C -0.997 0.329 1.500
C -2.202 0.168 0.566
C -1.895 0.578 -0.863
O -3.047 0.520 -1.692
H 3.043 0.679 -1.412
H 2.618 2.461 -1.190
H 0.925 1.913 0.423
H 3.106 -0.870 0.080
H 1.656 -2.561 -1.194
H 1.040 -2.704 1.318
H -0.659 1.364 1.477
H -1.309 0.119 2.524
H -2.542 -0.870 0.581
H -3.025 0.783 0.933
H -1.568 1.617 -0.890
H -1.087 -0.030 -1.276
H -3.291 -0.401 -1.799

Saddle point (Å), 24.4 kcal/mol above the start
C 2.392 1.382 -1.025
C 1.522 1.123 -0.043
C 1.313 -0.197 0.570
N 2.276 -1.145 0.530
O 1.799 -2.398 -0.748
C 0.089 -0.583 1.124
S -0.242 -2.248 1.236
C -1.000 0.374 1.517
C -2.228 0.308 0.605
C -1.914 0.667 -0.835
O -3.069 0.627 -1.657
H 3.004 0.612 -1.476
H 2.492 2.381 -1.421
H 0.913 1.935 0.330
H 3.073 -0.794 0.003
H 2.438 -3.060 -0.457
H 0.815 -2.556 0.155
H -0.615 1.393 1.555
H -1.306 0.113 2.531
H -2.636 -0.705 0.642
H -2.994 0.986 0.982
H -1.544 1.691 -0.898
H -1.132 0.012 -1.229
H -3.370 -0.283 -1.700

Product (Å), -29.1 kcal/mol from the start
C 3.054 0.255 -1.778
C 1.908 0.638 -1.214
C 1.456 0.164 0.112
N 2.176 0.017 1.156
O 2.574 -2.873 -1.195
C 0.004 -0.186 0.247
S -0.601 -1.364 -0.694
C -0.741 0.566 1.310
C -2.237 0.321 1.394
C -2.997 1.048 0.295
O -4.379 0.735 0.292
H 3.688 -0.486 -1.311
H 3.349 0.641 -2.741
H 1.239 1.311 -1.738
H 3.144 0.252 0.941
H 2.518 -3.551 -0.519
H 1.694 -2.483 -1.218
H -0.526 1.631 1.157
H -0.237 0.316 2.248
H -2.440 -0.749 1.330
H -2.608 0.668 2.358
H -2.941 2.123 0.463
H -2.551 0.838 -0.681
H -4.470 -0.195 0.078

Changing bonds at start, saddle and product (Å; atoms numbered as listed): N4–O5 1.45, 1.85, 3.75; S7–H17 1.34, 1.54, 2.61; O5–H17 2.94, 1.35, 0.96